Lowest calculated barriers found (gas phase, electronic energies; reactants and products apart; closed-shell steps only; machine-learned potential)

N#C/C=C\C(F)(F)F.c1ccncc1

| product | barrier (kcal/mol) | reaction energy (kcal/mol) | kind |
|---|---|---|---|
| N#C[C@H]1[C@@H](C(F)(F)F)[C@H]2C=C[C@@H]1N=C2 | 25.6 ± 1.0 | -7.1 ± 1.0 | [4+2] cycloaddition |
| FC(F)(F)/C=C\C1=N[C@H]2C=C[C@@H]1C=N2 | 39.7 ± 1.1 | +14.1 ± 1.0 | [4+2] cycloaddition |
| FC(F)(F)/C=C\C1=N[C@H]2C=C[C@@H]1N=C2 | 40.5 ± 1.0 | +16.3 ± 1.0 | [4+2] cycloaddition |
| FC(F)(F)[C@H]1C=C=N[C@@H]2C=CN=C[C@@H]21 | 54.0 ± 1.0 | +43.5 ± 1.0 | [4+2] cycloaddition |
| FC(F)(F)C=C=C=NC1C=CN=CC1 | 68.8 ± 1.0 | +49.1 ± 1.0 | addition |
| FC(F)(F)C=C=C=NC1C=CC=NC1 | 70.8 ± 1.0 | +49.6 ± 1.0 | addition |
| N#CC[C@H]([C@H]1C=C=CN=C1)C(F)(F)F | 98.5 ± 1.0 | +48.5 ± 1.0 | addition |

N#C/C=C\CO

| product | barrier (kcal/mol) | reaction energy (kcal/mol) | kind |
|---|---|---|---|
| N=C=C/C=C/O | 60.9 ± 0.4 | +20.5 ± 0.4 | [1,5] hydrogen shift |
| N=C1C=CCO1 | 63.4 ± 0.4 | -7.9 ± 0.4 |  |
| N#CCC1CO1 | 69.8 ± 0.4 | +11.3 ± 0.4 |  |
| C=CC(O)C#N | 72.5 ± 0.5 | +3.7 ± 0.4 | [1,3] shift of a group |
| N=C=CC1CO1 | 75.6 ± 0.4 | +36.7 ± 0.4 |  |
| C=CC#N.C=O | 75.7 ± 2.0 | +20.1 ± 0.4 | loss of formaldehyde |
| C=C=CC#N.O | 75.8 ± 0.4 | +23.9 ± 0.4 | loss of water |

CC1=NN2NC2=C1F

| product | barrier (kcal/mol) | reaction energy (kcal/mol) | kind |
|---|---|---|---|
| CC1=C(F)C(=N)N=N1 | 0.7 ± 0.6 | -64.2 ± 0.6 | ring opening |

C#N.CC/C=C\C#N

| product | barrier (kcal/mol) | reaction energy (kcal/mol) | kind |
|---|---|---|---|
| CCC1C=C=NC=N1 | 46.7 ± 0.6 | +32.8 ± 0.6 | [4+2] cycloaddition |
| CCC=C=C=NC=N | 52.7 ± 0.6 | +30.8 ± 0.6 | addition |
| [C-]#[N+]C(=N)/C=C\CC | 58.3 ± 0.6 | +12.0 ± 0.6 | addition |
| CCC(C#N)C=C=N | 61.7 ± 0.6 | -0.4 ± 0.6 | addition |

CS(=O)(=O)/C=C/C#N

| product | barrier (kcal/mol) | reaction energy (kcal/mol) | kind |
|---|---|---|---|
| C=S(=O)(O)/C=C/C#N | 62.5 ± 0.6 | +45.4 ± 0.6 | [1,3] hydrogen shift |
| N#CCC1CS1(=O)=O | 84.6 ± 2.1 | +15.9 ± 0.6 |  |
| N=C=CC1CS1(=O)=O | 91.5 ± 0.6 | +40.7 ± 0.6 |  |

CC(=S)C1=C=NN(C)C1

| product | barrier (kcal/mol) | reaction energy (kcal/mol) | kind |
|---|---|---|---|
| CC1=C2CN(C)N=C2S1 | 11.4 ± 2.1 | -29.4 ± 2.1 | ring closure (ring of 4) |
| C/N=C\C(C#N)=C(\C)S | 16.2 ± 2.1 | -69.0 ± 2.1 |  |
| CC(=S)C1(C#N)CN1C | 16.6 ± 2.1 | -52.6 ± 2.1 | [1,3] shift of a group |
| C/N=C/C(C#N)=C(/C)S | 21.1 ± 2.1 | -76.9 ± 2.1 |  |

CCB[C@H](C)[C@H]1CN1C

| product | barrier (kcal/mol) | reaction energy (kcal/mol) | kind |
|---|---|---|---|
| CCBC(C)/C(C)=N\C | 67.2 ± 2.1 | -18.2 ± 0.6 |  |
| C=N[C@H](C)[C@@H](C)BCC | 67.9 ± 2.1 | -15.3 ± 0.6 |  |

BC.N#C/C=C\S

| product | barrier (kcal/mol) | reaction energy (kcal/mol) | kind |
|---|---|---|---|
| CBC(C#N)CS | 0.8 ± 0.5 | -31.9 ± 0.5 | addition |
| C/[BH-]=N\C=C/C=[SH+] | 5.5 ± 0.5 | -37.9 ± 0.5 | addition |
| C[BH-]1[SH+]C1CC#N | 7.3 ± 0.5 | -35.8 ± 0.5 |  |
| C/[BH-]=C(/C#N)C=[SH+].[H][H] | 18.3 ± 0.5 | -6.4 ± 0.5 |  |
| CC1[SH+][BH2-]C1C#N | 20.5 ± 0.5 | -27.0 ± 0.5 |  |